Substituent effects on [R]C=CN(C)C with chloride (substitution at carbon), calculated (gas phase, electronic energies; relative to the pair in contact; products in contact; lowest routes found; ±0.6 kcal/mol)

R = mercapto: CN(C)/C=C/S.[Cl-] → CCl.C[N-]/C=C/S

| R | barrier (kcal/mol) | reaction energy (kcal/mol) |
|---|---|---|
| dihydroxyboryl | 42 | 33 |
| formyl | 42 | 31 |
| 4-aminophenyl | 43 | 34 |
| carbamoyl | 46 | 35 |
| mercapto | 46 | 38 |
| trimethylsilyl | 47 | 39 |
| methylthio | 50 | 40 |
| silyl | 50 | 41 |
| isopropyl | 54 | 47 |